Isomers, calculated energies in kJ/mol (gas phase, electronic energies; best shapes found; machine-learned potential, ±1.8 kJ/mol)

CCC(=O)CC(CC)C(C)=O  0
CCC1=C(C)OC(O)(CC)C1  23
CCC(=O)C/C(CC)=C(/C)O  41
C/C=C(\O)CC(CC)C(C)=O  43
CC/C(O)=C\C(CC)C(C)=O  55

C=NC(O)CS  0
SC1COCN1  0
C=NC(S)CO  27
OC/C=N\CS  44
C=[NH+]C([S-])CO  104